Computed reactant, transition state and product (gas phase, electronic energies; ±0.4 kcal/mol)

C/C(N)=C/SN → CC(=N)C=S.N (loss of ammonia)

Start (Å)
C -0.11 0.57 2.05
C -0.24 0.09 0.64
N -1.02 0.87 -0.19
C 0.34 -1.05 0.23
S 0.22 -1.74 -1.37
N 0.57 -0.38 -2.39
H 0.43 -0.14 2.66
H 0.41 1.53 2.09
H -1.10 0.72 2.49
H -0.74 0.83 -1.16
H -1.17 1.81 0.13
H 0.94 -1.62 0.93
H 1.53 -0.42 -2.69
H -0.03 -0.44 -3.20

Saddle point (Å), 27.2 kcal/mol above the start
C -0.12 0.58 2.06
C -0.27 0.09 0.64
N -0.85 0.83 -0.28
C 0.28 -1.15 0.28
S -0.05 -1.77 -1.25
N 0.36 -0.25 -2.29
H 0.50 -0.10 2.65
H 0.32 1.57 2.09
H -1.10 0.63 2.53
H -0.19 0.46 -1.61
H -1.23 1.69 0.10
H 1.10 -1.58 0.85
H 1.35 -0.08 -2.36
H -0.07 -0.31 -3.21

Product (Å), 9.8 kcal/mol from the start
C -0.27 0.32 2.35
C -0.23 0.07 0.87
N -0.34 0.96 -0.04
C -0.00 -1.35 0.47
S -0.56 -2.04 -0.86
N 0.74 0.21 -3.04
H 0.67 0.02 2.81
H -0.46 1.37 2.57
H -1.06 -0.29 2.82
H 0.31 0.53 -2.18
H -0.49 1.88 0.38
H 0.58 -1.93 1.19
H 1.14 1.01 -3.50
H -0.01 -0.12 -3.64

Bond lengths, start to saddle to product (Å; atoms in order): N3–H10 1.01, 1.53, 2.29; S5–N6 1.73, 1.89, 3.39; N6–H10 2.17, 1.13, 1.01